Calculated reactions (electronic energies, gas phase; products apart; ±2 kJ/mol)

reactant: O=C/[N:1]=C\[O:2][CH2:3][NH:4]F
product: F[N:4]=[CH2:3].O=C[NH:1]C=[O:2]
bonds: broken O2-C3, N4-H5; formed N1-H5
reaction energy: -52 kJ/mol
barrier: 145 kJ/mol

reactant: O=C/N=C\[O:1][CH2:2][NH:3]F
product: F[N:3]=[CH2:2].O=C/N=C\[OH:1]
bonds: broken O1-C2, N3-H4; formed O1-H4
reaction energy: -5 kJ/mol
barrier: 152 kJ/mol

reactant: O=C/N=C\O[CH2:1][NH:2][F:3]
product: O=C/N=C\O[CH:1]=[NH:2].[FH:3]
bonds: broken C1-H4, N2-F3; formed F3-H4
reaction energy: -174 kJ/mol
barrier: 219 kJ/mol

reactant: O=C/[N:1]=C\[O:2][CH2:3][NH:4][F:5]
product: O=C[N:1](C=[O:2])[F:5].[CH2:3]=[NH:4]
bonds: broken O2-C3, N4-F5; formed N1-F5
reaction energy: 44 kJ/mol
barrier: 282 kJ/mol


reactant: C[C:1](N(O)CF)([NH2:2])[F:3]
product: C[C:1](N(O)CF)=[NH:2].[FH:3]
bonds: broken C1-F3, N2-H4; formed F3-H4
reaction energy: 44 kJ/mol
barrier: 153 kJ/mol

reactant: C[C:1](N)([F:2])[N:3](CF)[OH:4]
product: C[C:1](N)([N:3](CF)[F:2])[OH:4]
bonds: broken C1-F2, N3-O4; formed C1-O4, F2-N3
reaction energy: 69 kJ/mol
barrier: 268 kJ/mol

reactant: CC(N)(F)[N:1]([OH:2])[CH2:3]F
product: CC(N)(F)/[N:1]=[CH:3]\F.[OH2:2]
bonds: broken N1-O2, C3-H4; formed O2-H4
reaction energy: -97 kJ/mol
barrier: 298 kJ/mol

reactant: ON(CF)[C:2]([CH3:1])([NH2:3])[F:4]
product: ON(CF)[C:2](=[CH2:1])[NH2:3].[FH:4]
bonds: broken C1-H5, C2-F4, N3-H6; formed N3-H5, F4-H6
reaction energy: 94 kJ/mol
barrier: 327 kJ/mol

reactant: C[C:1](N)([F:2])[N:3](O)[CH2:4]F
product: C/[C:1](N)=[N:3]/O.F[CH2:4][F:2]
bonds: broken C1-F2, N3-C4; formed F2-C4
reaction energy: 32 kJ/mol
barrier: 360 kJ/mol


reactant: CC([O:3][CH:2](C=[CH2:1])C(F)F)=[O:4]
product: CC(=[O:3])[O:4][CH2:1]/C=[CH:2]/C(F)F
bonds: broken C2-O3; formed C1-O4
reaction energy: -2 kJ/mol
barrier: 195 kJ/mol

reactant: FC(F)C(OC(=[O:3])[CH3:4])[CH:2]=[CH2:1]
product: FC(F)[C@@H]1OC(=[CH2:4])[O:3][C@@H:2]1[CH3:1]
bonds: broken C4-H5; formed C1-H5, C2-O3
reaction energy: 55 kJ/mol
barrier: 264 kJ/mol

reactant: C=C[CH:1]([O:2]C(C)=[O:3])[CH:4](F)F
product: C=C[CH:1]=[C:4](F)F.CC(=[O:2])[OH:3]
bonds: broken C1-O2, C4-H5; formed O3-H5
reaction energy: 60 kJ/mol
barrier: 268 kJ/mol

reactant: C=[CH:1][CH:2](C(F)F)[O:3]C(C)=[O:4]
product: C=[C:1]=[CH:2]C(F)F.CC(=[O:3])[OH:4]
bonds: broken C1-H5, C2-O3; formed O4-H5
reaction energy: 103 kJ/mol
barrier: 277 kJ/mol

reactant: C[C:3](O[CH:2](C=[CH2:1])C(F)F)=[O:4]
product: C[C:3]1([OH:4])O[C:2](C(F)F)=C[CH2:1]1
bonds: broken C2-H5; formed C1-C3, O4-H5
reaction energy: 14 kJ/mol
barrier: 301 kJ/mol

reactant: FC(F)C(OC(=[O:3])[CH3:4])[CH:2]=[CH2:1]
product: FC(F)C1OC(=[CH2:4])[O:3][CH2:1][CH2:2]1
bonds: broken C4-H5; formed C1-O3, C2-H5
reaction energy: 72 kJ/mol
barrier: 317 kJ/mol